Lowest calculated barriers found (gas phase, no zero-point energy; products apart; closed-shell steps only)

Reactions of C/C=C/C(N)(O)OC(N)=O

| product | barrier (kcal/mol) | reaction energy (kcal/mol) | kind |
|---|---|---|---|
| C/C=C/C(N)=O.NC(=O)O | 5 ± 1 | -6 ± 1 |  |
| C/C=C/C(=N)O.NC(=O)O | 14 ± 1 | 5 ± 1 |  |
| C/C=C/C(=O)OC(N)=O.N | 38 ± 1 | 8 ± 1 | loss of ammonia |
| C/C=C/C(N)(O)OC(=N)O | 57 ± 1 | 21 ± 1 | [1,3] hydrogen shift |

Reactions of C=CC(C)(C)C(=C)C(C)CC

| product | barrier (kcal/mol) | reaction energy (kcal/mol) | kind |
|---|---|---|---|
| CCC(C)C1=CCCC1(C)C | 106 ± 1 | -21 ± 1 |  |

Reactions of CC(C#N)CC=N

| product | barrier (kcal/mol) | reaction energy (kcal/mol) | kind |
|---|---|---|---|
| CC1CC=NC1=N | 66 ± 1 | -4 ± 1 |  |
| CC1=C=NC(N)C1 | 77 ± 2 | 69 ± 2 |  |
| C=C(C)C#N.C=N | 79 ± 2 | 28 ± 1 |  |
| C=C=N.CC=C=N | 87 ± 1 | 56 ± 1 |  |
| CC(=C=N)CC=N | 94 ± 1 | 27 ± 1 |  |
| C[C@H]1C(=N)[C@@H]1C=N | 101 ± 1 | 38 ± 1 |  |

Reactions of CC#CON1CC(P)N=NP1

| product | barrier (kcal/mol) | reaction energy (kcal/mol) | kind |
|---|---|---|---|
| CC=C=O.PC1C=NPN=N1 | 8 ± 1 | -59 ± 1 |  |
| CC=C=O.PC1CN=PN=N1 | 13 ± 1 | -52 ± 1 |  |